Calculated reaction energies (gas phase, no zero-point energy; relative to separate molecules; ±3 kJ/mol)

# BC(C)(C)C.C[C@@H]1CS[C@H]1C
→ CCC(C)SCBC(C)(C)C: energy change -124 kJ/mol